[R]COS(C)(=O)=O with nitrite (substitution at carbon): calculated barriers against R (gas phase, no zero-point energy; relative to the pair in contact; products in contact; lowest routes found; ±3 kJ/mol)

R = bromo: CS(=O)(=O)OCBr.O=N[O-] → CON=O.O=S([O-])OCBr

| R | barrier relative to R = H (kJ/mol) | reaction energy (kJ/mol) |
|---|---|---|
| bromo | -45 | -43 |
| allyl | -27 | 8 |
| ethyl | -26 | 8 |
| aminomethyl | -5 | 43 |
| H | 0 | 41 |
(R = H: 148 kJ/mol)